Isomers, calculated energies in kcal/mol (gas phase, electronic energies; best shapes found; from a machine-learned potential, ±0.6 kcal/mol)

isomer,energy
O[C@H]1[C@H](O)CS[C@H]1O,0.0
CS[C@@H](O)[C@@H](O)C=O,10.8
CSC(O)/C(O)=C\O,21.0
CS[C@H]1O[C@H](O)[C@@H]1O,22.7